Easiest calculated reactions found for CCC=O, by partner (electronic energies, gas phase; relative to separate molecules; from a machine-learned potential)

| partner | products | barrier (kcal/mol) | reaction energy (kcal/mol) |
|---|---|---|---|
| hydrogen bromide | CCC(O)Br | 16.6 ± 0.4 | -12.7 ± 0.4 |
| methylamine | CCC(O)NC | 26.8 ± 0.4 | -13.3 ± 0.4 |
| phosphaethene | C/C=C\OPC | 23.8 ± 0.4 | -26.1 ± 0.4 |
| cyclopentadiene | CC[C@@H]1O[C@@H]2C=C[C@H]1C2 | 22.7 ± 0.4 | -8.9 ± 0.4 |
| phenol | CC[C@@H](O)[C@@H]1C=CC=CC1=O | 24.4 ± 0.4 | 2.2 ± 0.4 |
| methyl azide | CCC1ON=NN1C | 22.0 ± 0.6 | 1.8 ± 0.6 |
| imidazole | CC[C@@H](O)[C@H]1C=NC=N1 | 35.9 ± 0.6 | -0.1 ± 0.6 |
| aniline | CCC(O)Nc1ccccc1 | 32.3 ± 0.8 | -12.5 ± 0.8 |
| pyridine | C/C=C/OC1C=CC=CN1 | 36.2 ± 0.7 | 18.6 ± 0.7 |